Calculated barriers (electronic energies, gas phase; relative to separate molecules; ±0.8 kcal/mol)

product, barrier (kcal/mol)

Reactions of C#COC(C)N.CCC#CO
C=C=O.CC=N.CCC=C=O	1